[1,3] hydrogen shift: 18 computed examples (gas phase, electronic energies; closed-shell steps only)

(barrier, reaction energy; kcal/mol)
[BH3-][N+]#C/C=C/P(C)C → B/N=C\C=C\P(C)C: 25 ± 1, -21 ± 1
COCC(C#[O+])B(O)O → C[OH+]CC(=C=O)B(O)O: 30 ± 1, 3 ± 1
CN(/C=N/[C@@H](N)S)[C@H](N)Cl → CN(/C=N/[C@@H]([NH3+])[S-])[C@H](N)Cl: 31 ± 1, 14 ± 1
CN[C@@H](S)C1=C[C@@H](NO)S1 → C[NH2+][C@@H]([S-])C1=C[C@@H](NO)S1: 34 ± 1, 18 ± 1
CPCN(C)SC(N)=S → CPCN(C)SC(=N)S: 41 ± 1, 12 ± 1
CC1=C=C(C)C(=C=O)CS1 → C=C1C=C(C)SCC1=C=O: 47 ± 1, -35 ± 1
S=NCCS → SC/C=N/S: 52 ± 2, -18 ± 2
CC(S)NC(=O)Br → CC(S)/N=C(/O)Br: 53 ± 1, 17 ± 1
CS[SiH2]CC(=S)S → CS[SiH2]C=C(S)S: 54 ± 1, 8 ± 1
C[C@@]1([SiH2]CN)CCC[C@H]1F → C[C@@]1([SiH-]C[NH3+])CCC[C@H]1F: 56 ± 1, 43 ± 1
O=CCC(=O)C(O)(C=O)SS → O=CC(O)(SS)C(=O)/C=C/O: 63 ± 1, 2 ± 1
CC(C)C(/C=N/S)CO → CC(C)/C(=C/NS)CO: 67 ± 1, 5 ± 1
O=C(Br)CC#CC1(Br)CC1 → O/C(Br)=C/C#CC1(Br)CC1: 71 ± 1, 14 ± 1
CCO[C@@H](CC=O)[C@H](C)F → CCO[C@@H](/C=C\O)[C@H](C)F: 71 ± 1, 5 ± 1
CCC/C(Cl)=N/C(C)(N)OC → CC/C=C(\Cl)NC(C)(N)OC: 71 ± 1, 9 ± 1
CCC(=O)C(=O)C1C=N1 → CCC(=O)/C(O)=C1C=N/1: 75 ± 1, 13 ± 1
C=C(C)CC(C)C(=O)Br → C=C(C)C/C(C)=C(\O)Br: 79 ± 1, 18 ± 1
CS/C(C)=C/CO → C=C([CH-]CO)[SH+]C: 81 ± 1, 73 ± 1